Loss of hydrogen sulfide, calculated barrier and reaction energy (gas phase, electronic energies; products apart; closed-shell steps only)

barrier, reaction energy in kcal/mol
C/C(=C\Cl)C(C)(F)S → C=C(F)/C(C)=C/Cl.S: 63 ± 2, 18 ± 1
CNC[C@@H]1CO[C@H](S)C1 → CNCC1C=COC1.S: 57 ± 1, 19 ± 1
CC/C(S)=C(/C)C#N → CC=C=C(C)C#N.S: 90 ± 1, 36 ± 1
C=C(C)C(C)(C)S → C=C(C)C(=C)C.S: 59 ± 1, 17 ± 1
CC(=C=CS)CN → C#C/C(C)=C\N.S: 61 ± 1, 12 ± 1
SN(S)O/C=C/Br → S.S=NO/C=C/Br: 42 ± 2, 4 ± 1